Calculated reactions (electronic energies, gas phase; relative to separate molecules; closed-shell steps only)

BrC1(O[OH:3])CO1.C=[C:1]=[CH:2]C(C)Cl → C=[CH:1][C@H:2]([C@@H](C)Cl)[O:3]O[C@@]1(Br)CO1 (addition): broken O3–H4; formed C1–H4, C2–O3; barrier 222 ± 4 kJ/mol; ΔE = -122 ± 4 kJ/mol

CCC(=[S:1])[C@@H:2]1CO[SiH2][C@@H:3]1[CH3:4] → CC/C([SH:1])=[CH:2]/CO[SiH2][CH:3]=[CH2:4] (rearrangement): broken C2–C3, C4–H5; formed S1–H5; barrier 184 ± 3 kJ/mol; ΔE = 74 ± 3 kJ/mol

CCC(=[S:1])[C@@H:2]1CO[SiH2][C@@H]1C → CC/C([SH:1])=[C:2]1/CO[SiH2]C1C ([1,3] hydrogen shift): broken C2–H3; formed S1–H3; barrier 255 ± 3 kJ/mol; ΔE = 6 ± 3 kJ/mol

CCC(=[S:1])[C@@H:2]1CO[SiH2][C@@H]1C → CC/C([SH:1])=[C:2]1\CO[SiH2]C1C ([1,3] hydrogen shift): broken C2–H3; formed S1–H3; barrier 256 ± 3 kJ/mol; ΔE = 6 ± 3 kJ/mol

CCC(=[S:1])[C@@H:2]1CO[SiH2:3][C@@H:4]1C → CC/C([SH:1])=[CH:2]/CO/[SiH:3]=[CH:4]/C (rearrangement): broken C2–C4, Si3–H5; formed S1–H5; barrier 261 ± 9 kJ/mol; ΔE = 159 ± 3 kJ/mol